Calculated start, saddle point and product (gas phase, no zero-point energy; ±0.03 eV)

CC(=C=NC#CS)ONCl → CC(=C=[N+]=C=C[S-])ONCl ([1,2] hydrogen shift)

Start (Å)
C -1.900 -0.123 -1.070
C -0.473 -0.366 -0.715
C 0.049 -0.213 0.479
N 0.491 -0.156 1.630
C 1.066 0.909 2.198
C 1.608 1.779 2.846
S 2.341 3.103 3.572
O 0.411 -0.719 -1.738
N 0.070 -2.020 -2.203
Cl -0.672 -1.855 -3.800
H -2.458 0.189 -0.190
H -2.350 -1.035 -1.461
H -1.974 0.650 -1.833
H 2.568 2.532 4.763
H 0.986 -2.384 -2.455

Saddle point (Å), 1.84 eV above the start
C -1.907 -0.262 -0.966
C -0.448 -0.360 -0.671
C 0.126 0.012 0.447
N 0.630 0.286 1.539
C 1.175 1.384 2.012
C 1.730 2.207 2.766
S 2.465 3.508 3.582
O 0.402 -0.806 -1.685
N 0.086 -2.163 -1.981
Cl -0.736 -2.204 -3.545
H -2.434 0.163 -0.115
H -2.315 -1.250 -1.172
H -2.071 0.367 -1.841
H 2.055 1.931 3.892
H 1.004 -2.524 -2.235

Product (Å), 0.09 eV from the start
C -2.183 -0.993 -0.575
C -0.838 -0.498 -0.179
C -0.613 0.405 0.772
N 0.488 0.916 1.213
C 1.353 1.507 1.763
C 2.367 2.219 2.355
S 2.848 3.696 1.800
O 0.282 -1.036 -0.802
N -0.046 -1.673 -2.015
Cl 0.025 -0.462 -3.317
H -2.922 -0.521 0.066
H -2.241 -2.075 -0.470
H -2.401 -0.749 -1.613
H 2.835 1.745 3.214
H 0.811 -2.193 -2.186

Bond lengths, start to saddle to product (Å; atoms in order): S7-H14 1.34, 1.66, 2.41; C6-H14 2.27, 1.21, 1.09


C=C(C)CC(C)(C#CC)SN → C=C(C)CC1(C)/C(=C\C)S1=N

Start (Å)
C 3.021 -0.110 -1.287
C 1.816 0.405 -1.031
C 0.875 0.794 -2.132
C 1.373 0.636 0.390
C 0.205 -0.256 0.865
C 0.461 -1.732 0.584
C -1.080 0.166 0.313
C -2.156 0.497 -0.123
C -3.444 0.907 -0.675
S 0.183 0.045 2.680
N -1.155 -0.890 3.141
H 3.696 -0.387 -0.488
H 3.361 -0.262 -2.301
H -0.020 0.172 -2.123
H 0.537 1.823 -2.002
H 1.358 0.702 -3.102
H 1.076 1.680 0.520
H 2.220 0.446 1.054
H 0.433 -1.924 -0.488
H 1.441 -2.016 0.967
H -0.305 -2.334 1.069
H -3.852 1.750 -0.121
H -3.337 1.209 -1.717
H -4.162 0.090 -0.632
H -0.904 -1.579 3.833
H -1.918 -0.318 3.470

Saddle point (Å), 1.99 eV above the start
C 3.158 -0.042 -1.357
C 1.950 0.459 -1.089
C 1.018 0.905 -2.175
C 1.485 0.616 0.336
C 0.281 -0.272 0.688
C 0.488 -1.739 0.345
C -1.003 0.223 0.246
C -2.217 0.228 0.669
C -3.570 0.452 0.090
S 0.144 -0.021 2.547
N -1.242 -0.781 2.970
H 3.824 -0.359 -0.566
H 3.510 -0.141 -2.375
H 0.105 0.308 -2.177
H 0.712 1.941 -2.019
H 1.491 0.822 -3.151
H 1.212 1.656 0.524
H 2.304 0.353 1.008
H 0.455 -1.880 -0.736
H 1.458 -2.073 0.709
H -0.296 -2.338 0.805
H -4.077 1.267 0.603
H -3.508 0.688 -0.968
H -4.179 -0.443 0.215
H -1.637 -0.200 3.716
H -2.142 -0.120 1.807

Product (Å), 1.09 eV from the start
C 2.084 0.020 -1.895
C 1.431 0.781 -1.012
C 0.562 1.930 -1.425
C 1.528 0.514 0.470
C 0.427 -0.412 0.952
C 0.563 -1.878 0.657
C -0.917 0.124 1.169
C -2.134 0.233 0.650
C -2.449 -0.062 -0.783
S -0.155 0.029 2.749
N -0.696 -1.117 3.668
H 2.723 -0.790 -1.570
H 2.003 0.196 -2.959
H -0.438 1.838 -1.002
H 0.977 2.867 -1.049
H 0.479 2.000 -2.509
H 1.467 1.461 1.014
H 2.488 0.053 0.709
H 0.248 -2.107 -0.362
H 1.600 -2.193 0.775
H -0.052 -2.458 1.348
H -2.863 0.818 -1.277
H -1.561 -0.379 -1.326
H -3.200 -0.851 -0.852
H -1.445 -1.646 3.226
H -2.947 0.540 1.298

Bond lengths, start to saddle to product (Å; atoms in order): N11-H26 1.01, 1.61, 3.66; C7-S10 2.69, 2.58, 1.76; C8-H26 3.69, 1.19, 1.08